Isomers, calculated energies in eV (electronic energies, gas phase; best shapes found; ±0.016 eV)

CC(C)(C)CCCC=O < CCC(C=O)C(C)(C)C < CC(C)(C)[C@H]1CC[C@H]1O
0.00, 0.04, 0.65